Isomers, calculated energies in kcal/mol (electronic energies, gas phase; best shapes found; from a machine-learned potential, ±0.7 kcal/mol)

isomer,energy
C/N=C/C(=O)C1=CC1,0
C=N/C=C(/O)C1=CC1,7
CN=C=C(O)C1=CC1,21

isomer,energy
CC(C)CC#[N+][B-](F)(F)F,0
CCCCC#[N+][B-](F)(F)F,2
CC(C)C=C=[NH+][B-](F)(F)F,21
CC(C)C/C(F)=N/B(F)F,23